Computed barriers for different R in [R]CC(N)(O)S(C)=O (loss of water) (gas phase, no zero-point energy; closed-shell steps only; lowest routes found; from a machine-learned potential, ±0.6 kcal/mol)

R = hydroxymethyl: CS(=O)C(N)(O)CCO → CS(=O)C(=N)CCO.O

barrier, kcal/mol
CS(=O)C(N)(O)CF → CS(=O)C(=N)CF.O: 58
CS(=O)C(N)(O)CC(F)(F)F → CS(=O)C(=N)CC(F)(F)F.O: 59
CS(=O)C(C)(N)O → CC(=N)S(C)=O.O: 60
CS(=O)C(N)(O)CC#N → CS(=O)C(=N)CC#N.O: 60
CS(=O)C(N)(O)CCO → CS(=O)C(=N)CCO.O: 61